Computed reactions and their energies (gas phase, electronic energies; products apart; closed-shell steps only; ±0.6 kcal/mol)

**CC(C)C1=NN(C)C(Br)=CC1**

| product | reaction energy (kcal/mol) | kind |
|---|---|---|
| C=C/C(Br)=N/C.CC(C)C#N | -1.2 | retro-[4+2] cycloaddition |
| CC(C)C1=CC=C(Br)[NH+](C)[N-]1 | +29.0 | hydrogen shift |
| CC(C)C1=CCC(Br)=[N+](C)[N-]1 | +16.2 | [1,2] hydrogen shift |
| CC(C)[C@@H]1C=C[C@]2(Br)N(C)N12 | +22.2 |  |

**C/C=C1/CC2OCON12**

| product | reaction energy (kcal/mol) | kind |
|---|---|---|
| CCC1=NC(OC=O)C1 | -50.8 |  |
| C[C@@H]1OCO[C@H]2CC1=N2 | -0.2 | [1,3] shift of a group |
| C=CC1=NC(OCO)C1 | -27.1 |  |

**CC(C)N(C#N)C(C)O**

| product | reaction energy (kcal/mol) | kind |
|---|---|---|
| CC(C)N=C=N.CC=O | +17.8 | loss of acetaldehyde |
| CC(C)NC#N.CC=O | +13.4 | loss of acetaldehyde |
| C=CO.CC(C)N=C=N | +27.0 |  |
| C=CC.CC(O)N=C=N | +26.5 | loss of propene |
| C=CN(C#N)C(C)C.O | +16.1 | loss of water |
| C=CO.CC(C)NC#N | +22.7 |  |
| C=CC.CC(O)NC#N | +22.4 | loss of propene |
| C.CC(C)N(C#N)C=O | +1.2 | loss of methane |
| C[C@@H]1CC(=N)N1[C@@H](C)O | +3.6 |  |